Hydrogen shift: 6 computed examples (gas phase, no zero-point energy; closed-shell steps only; ±0.6 kcal/mol)

(reaction energy; kcal/mol)
O=C1CNOC(O)C1=O>>O=C1C[NH2+]OC(O)=C1[O-]  46.0
Cc1cc(O)c(C#N)[nH]1>>CC1=NC(=C=N)C(O)=C1  31.4
CC1(F)OCCC1=O>>CC1(F)[OH+]CC=C1[O-]  66.7
CC1(O)C=C[SiH2]CO1>>CC1(O)C=C[SiH-]C[OH+]1  65.7
O=C=C1CC=CCN1C(P)Cl>>O=[C-]C1=CC=CC[NH+]1C(P)Cl  59.2
C1=CN2[SiH2]CCC2C1>>C1=C[NH+]2[SiH2]C[CH-]C2C1  80.3